Computed barriers for different R in [R]C1=CC1 with hydroxylamine (addition) (electronic energies, gas phase; relative to separate molecules; closed-shell steps only; lowest routes found; from a machine-learned potential, ±0.6 kcal/mol)

R = methyl: CC1=CC1.NO → C[C@@H]1C[C@H]1ON

| R | barrier relative to R = H (kcal/mol) | reaction energy (kcal/mol) |
|---|---|---|
| formyl | -8 | -44 |
| acetyl | -5 | -44 |
| difluoromethyl | -4 | -45 |
| H | 0 | -42 |
| methoxymethyl | 4 | -41 |
| 4-methylphenyl | 4 | -36 |
| hydroxymethyl | 4 | -42 |
| cyclobutyl | 6 | -39 |
| methyl | 8 | -39 |
(R = H: 41 kcal/mol)